Calculated reaction energies (gas phase, no zero-point energy; reactants and products apart; closed-shell steps only; machine-learned potential)

C#CC(C)C#C.NC1C/C1=C/Cl

| product | reaction energy (kJ/mol) | kind |
|---|---|---|
| C#C[C@@H](C)/C=C/[C@@H](Cl)C1=C[C@H]1N | -116 ± 4 | addition |


C/C=C(/CC(C)N)SC(=O)Cl

| product | reaction energy (kJ/mol) | kind |
|---|---|---|
| C=C(CC)SC(=O)Cl.CC=N | 82 ± 3 |  |
| C=CC(=S)CC(C)N.O=CCl | 116 ± 3 |  |
| C=C(CC)SC(=O)Cl.C=CN | 95 ± 3 |  |
| C=CC/C(=C/C)SC(=O)Cl.N | 70 ± 3 | loss of ammonia |
| C/C=C(/C)SC(=O)Cl.CC=N | 72 ± 3 |  |


C#CC/C(Cl)=C1/CCP2ON12

| product | reaction energy (kJ/mol) | kind |
|---|---|---|
| C#CC/C(Cl)=C1/CC[P+]([O-])=N1 | -201 ± 3 | ring opening |
| C#C/C=C(\Cl)C1=NP(O)CC1 | -223 ± 3 |  |
| C=C1CC1(Cl)C1=CCP2ON12 | 30 ± 3 |  |


O=NC(=C=S)C(F)=C1CC1

| product | reaction energy (kJ/mol) | kind |
|---|---|---|
| O=NC1=C(F)C2(CC2)C1=S | -27 ± 9 | ring closure (ring of 4) |
| O=NC1(C(F)=C=C=S)CC1 | -20 ± 3 | [1,3] shift of a group |
| O=N/C(C=S)=C(\F)C1=CC1 | 58 ± 3 | [1,5] hydrogen shift |


N/C=C1\OP(Cl)C(F)(P)N1N

| product | reaction energy (kJ/mol) | kind |
|---|---|---|
| N/C=C(/NN)OP(Cl)C(F)=P | 87 ± 3 |  |


C=C=C(C)C(F)=C=NOC

| product | reaction energy (kJ/mol) | kind |
|---|---|---|
| C=C=C(C)C(F)C#N.C=O | -191 ± 3 | loss of formaldehyde |
| C#C/C(C)=C(/F)C#N.CO | -174 ± 3 | loss of methanol |
| C=C1C(C)=C(F)/C1=N/OC | -114 ± 3 | ring closure (ring of 4) |


C/N=C/C1(C)CO1

| product | reaction energy (kJ/mol) | kind |
|---|---|---|
| C/N=C/C(C)C=O | -74 ± 2 |  |
| CC1=CN(C)CO1 | -47 ± 2 | [1,3] shift of a group |
| C=C(/C=N/C)CO | -41 ± 2 |  |
| CN=C=C(C)CO | -3 ± 2 |  |


N#C[BH-]=C=[NH2+].S=C1CCSN1

| product | reaction energy (kJ/mol) | kind |
|---|---|---|
| N=C([BH-]=C=[NH2+])SC1=NSCC1 | 10 ± 3 | addition |


C=C=C=C/N=N\C(C)F

| product | reaction energy (kJ/mol) | kind |
|---|---|---|
| C=C=C/C=N\N=C(/C)F | -147 ± 3 | [1,5] hydrogen shift |
| C=C=C(F)/C=N\N=C\C | -76 ± 3 | [1,5] shift of a group |
| C=C=C=C=N/N=C/C.F | 15 ± 3 | loss of hydrogen fluoride |


C[C@@H]1[C@H](F)CP1C#N

| product | reaction energy (kJ/mol) | kind |
|---|---|---|
| C/C=C/CP(F)C#N | -63 ± 2 |  |
| C=CC(F)CP=C=N | 127 ± 2 |  |
| C/C=C\F.C=PC#N | 144 ± 2 | retro-[2+2] cycloaddition |
| C/C=P\C#N.C=CF | 136 ± 2 | retro-[2+2] cycloaddition |


CC(C)C1=C=COCC1=O

| product | reaction energy (kJ/mol) | kind |
|---|---|---|
| C#CC(=C=O)C(C)C.C=O | 44 ± 2 | retro-[4+2] cycloaddition |
| CC(C)C1=C(C=O)CC1=O | -158 ± 2 | [1,3] shift of a group |
| C#CC(C(=O)CO)=C(C)C | -91 ± 2 |  |


O[C@]12CC[C@H](C1)C2

| product | reaction energy (kJ/mol) | kind |
|---|---|---|
| C=CCCC(=C)O | 22 ± 1 |  |
| CC1CCC(=O)C1 | -101 ± 1 |  |
| CCC1CC(=O)C1 | -16 ± 1 |  |